Calculated reactions (gas phase, no zero-point energy; machine-learned potential, ±0.03 eV)

Start: C[C@H](N)[C@@]1(CCl)NCS1
→ CC(N)/C(CCl)=[NH+]\C[S-]: Ea = 1.35 eV

Start: CN(C)C1CC(=O)NC1=O
→ CN(C)C1CC(O)=NC1=O: Ea = 2.32 eV
→ CN(C)C1CC(=O)N=C1O: Ea = 2.35 eV
→ C=NC.O=C1CC=C(O)N1: Ea = 3.07 eV
→ CN(C)C1C=C(O)NC1=O: Ea = 3.50 eV
→ CN(C)C1=C(O)NC(=O)C1: Ea = 3.69 eV
→ CN(C)C(C=C=O)C(N)=O: Ea = 3.74 eV
→ CN(C)C(C=C=O)C(=N)O: Ea = 3.79 eV
→ CN1C[C@]2(O)C[C@H]1C(=O)N2: Ea = 3.91 eV
→ CN(C)C1CC(=O)N1C=O: Ea = 4.50 eV
→ CN(C)CCC(=O)N=C=O: Ea = 4.73 eV
→ CC(C(=O)N=C=O)N(C)C: Ea = 4.75 eV